[1,4] shift of a group, calculated reaction energy and barrier (gas phase, no zero-point energy; closed-shell steps only; from a machine-learned potential)

(reaction energy, barrier; kcal/mol)
- O=NC(O)N1C=C1S → OC1N=CC(=[SH+])O[N-]1: -46 ± 1, 11 ± 1
- S/C(=C\Cl)[C-]1C2O[S+]12 → SC1=C2SO[C@H]2[C@@H]1Cl: 34 ± 1, 47 ± 1
- COC1=C(S)BNC1 → C[SH+]C1=[BH-]NCC1=O: 11 ± 1, 51 ± 2
- CC(C)(C)N(C#[NH+])CCl → CN[C][N+](CCl)=C(C)C: 20 ± 1, 85 ± 1
- O=C1OC[C@H](S)[C@H]1[N+](=O)[O-] → O=NC1C(=O)OCC1[SH]=O: 19 ± 1, 83 ± 2